Isomers, calculated energies in kJ/mol (gas phase, no zero-point energy; best shapes found; ±2 kJ/mol)

isomer,energy
O=C(CO)CB(O)O,0
OC/C(O)=C/B(O)O,35
O/C=C(/O)CB(O)O,80
OB(O)CC1(O)CO1,104